Computed reactions and barriers (gas phase, no zero-point energy; reactants and products apart)

reactant: CC(C)[CH2:1][Si](C)(C)Cl.C[BH2:2]
product: CC(C)[CH:1]([Si](C)(C)Cl)[BH:2]C.[H:3][H:4]
bonds: broken C1–H3, B2–H4; formed C1–B2, H3–H4
barrier: 28 ± 1 kcal/mol
reaction energy: -1 ± 1 kcal/mol

reactant: CC(C)[CH2:1][Si](C)(C)Cl.[CH3:2][BH2:3]
product: CC(C)[CH:1]([Si](C)(C)Cl)[BH2:3].[CH4:2]
bonds: broken C1–H4, C2–B3; formed C1–B3, H4–C2
barrier: 31 ± 1 kcal/mol
reaction energy: -5 ± 1 kcal/mol


reactant: C[BH2:3].C[Si](C)(Cl)C[c:1]1cc[cH:2]o1
product: C[Si](C)(Cl)C[C:1]1([BH:3]C)C=C[CH2:2]O1
bonds: broken B3–H4; formed C1–B3, C2–H4
barrier: 28 ± 1 kcal/mol
reaction energy: -9 ± 1 kcal/mol

reactant: B[CH3:3].C[Si](C)(Cl)C[c:1]1cc[cH:2]o1
product: B[CH2:3][C:1]1(C[Si](C)(C)Cl)C=C[CH2:2]O1
bonds: broken C3–H4; formed C1–C3, C2–H4
barrier: 45 ± 1 kcal/mol
reaction energy: 1 ± 1 kcal/mol


reactant: C[BH2:3].C[Si:1](C)(C)[Cl:2]
product: C[BH:3][Cl:2].C[SiH:1](C)C
bonds: broken Si1–Cl2, B3–H4; formed Si1–H4, Cl2–B3
barrier: 15 ± 1 kcal/mol
reaction energy: 3 ± 1 kcal/mol

reactant: C[BH2:2].C[Si](C)(Cl)[CH3:1]
product: C[Si](C)(Cl)[CH2:1][BH:2]C.[H:3][H:4]
bonds: broken C1–H3, B2–H4; formed C1–B2, H3–H4
barrier: 22 ± 1 kcal/mol
reaction energy: -2 ± 1 kcal/mol

reactant: C[Si](C)(Cl)[CH3:1].[CH3:2][BH2:3]
product: C[Si](C)(Cl)[CH2:1][BH2:3].[CH4:2]
bonds: broken C1–H4, C2–B3; formed C1–B3, H4–C2
barrier: 28 ± 1 kcal/mol
reaction energy: -5 ± 1 kcal/mol


reactant: COC[Si:1](C)(C)[Cl:2].C[BH2:3]
product: COC[SiH:1](C)C.C[BH:3][Cl:2]
bonds: broken Si1–Cl2, B3–H4; formed Si1–H4, Cl2–B3
barrier: 13 ± 1 kcal/mol
reaction energy: 2 ± 1 kcal/mol

reactant: COC[Si:1](C)(Cl)[CH3:2].C[BH2:3]
product: COC[SiH:1](C)Cl.C[BH:3][CH3:2]
bonds: broken Si1–C2, B3–H4; formed Si1–H4, C2–B3
barrier: 15 ± 1 kcal/mol
reaction energy: -1 ± 1 kcal/mol

reactant: CO[CH2:1][Si:2](C)(C)Cl.C[BH2:3]
product: CO[CH2:1][BH:3]C.C[SiH:2](C)Cl
bonds: broken C1–Si2, B3–H4; formed C1–B3, Si2–H4
barrier: 20 ± 1 kcal/mol
reaction energy: -5 ± 1 kcal/mol

reactant: C[BH2:2].C[Si](C)(Cl)CO[CH3:1]
product: C[Si](C)(Cl)CO[CH2:1][BH:2]C.[H:3][H:4]
bonds: broken C1–H3, B2–H4; formed C1–B2, H3–H4
barrier: 22 ± 1 kcal/mol
reaction energy: 3 ± 1 kcal/mol

reactant: COC[Si](C)(Cl)[CH3:1].[CH3:2][BH2:3]
product: COC[Si](C)(Cl)[CH2:1][BH2:3].[CH4:2]
bonds: broken C1–H4, C2–B3; formed C1–B3, H4–C2
barrier: 30 ± 1 kcal/mol
reaction energy: -7 ± 1 kcal/mol


reactant: C[Si](C)(Cl)[CH2:1]CC#N.[CH3:2][BH2:3]
product: C[Si](C)(Cl)[CH:1](CC#N)[BH2:3].[CH4:2]
bonds: broken C1–H4, C2–B3; formed C1–B3, H4–C2
barrier: 32 ± 1 kcal/mol
reaction energy: -5 ± 1 kcal/mol


reactant: C[BH2:3].C[Si:1](C)(CCl)[Cl:2]
product: C[BH:3][Cl:2].C[SiH:1](C)CCl
bonds: broken Si1–Cl2, B3–H4; formed Si1–H4, Cl2–B3
barrier: 18 ± 1 kcal/mol
reaction energy: 2 ± 1 kcal/mol

reactant: C[Si](C)(Cl)[CH2:1]Cl.[CH3:2][BH2:3]
product: C[Si](C)(Cl)[CH:1](Cl)[BH2:3].[CH4:2]
bonds: broken C1–H4, C2–B3; formed C1–B3, H4–C2
barrier: 28 ± 1 kcal/mol
reaction energy: -5 ± 1 kcal/mol

reactant: C[Si](Cl)(CCl)[CH3:1].[CH3:2][BH2:3]
product: C[Si](Cl)(CCl)[CH2:1][BH2:3].[CH4:2]
bonds: broken C1–H4, C2–B3; formed C1–B3, H4–C2
barrier: 29 ± 1 kcal/mol
reaction energy: -5 ± 1 kcal/mol

reactant: C[BH2:3].C[Si](C)(Cl)[CH2:1][Cl:2]
product: C[BH:3][Cl:2].C[Si](C)(Cl)[CH3:1]
bonds: broken C1–Cl2, B3–H4; formed C1–H4, Cl2–B3
barrier: 49 ± 1 kcal/mol
reaction energy: -43 ± 1 kcal/mol


reactant: C=[P:2](C)(C)[CH3:3].C[Si](C)(Cl)C[SH:1]
product: C=[P:2](C)(C)[S:1]C[Si](C)(C)Cl.[CH4:3]
bonds: broken S1–H4, P2–C3; formed S1–P2, H4–C3
barrier: 54 ± 1 kcal/mol
reaction energy: -16 ± 1 kcal/mol


reactant: COC([CH2:1][Si:2](C)(C)Cl)=[O:3].O=[N+]([OH:4])[O-:5]
product: COC(=[CH2:1])[OH:3].C[Si:2](C)(Cl)[O:5][N+]([O-])=[O:4]
bonds: broken C1–Si2, O4–H6; formed Si2–O5, O3–H6
barrier: 31 ± 1 kcal/mol
reaction energy: 6 ± 1 kcal/mol

reactant: COC(=O)C[Si:1](C)(Cl)[CH3:2].O[N+](=[O:3])[O-:4]
product: COC(=O)C[Si:1](C)(Cl)[O:4]N(O)[O:3][CH3:2]
bonds: broken Si1–C2; formed Si1–O4, C2–O3
barrier: 65 ± 2 kcal/mol
reaction energy: -15 ± 1 kcal/mol